Reactions found by calculation (gas phase, electronic energies; products apart; machine-learned potential, ±0.02 eV)

O=[C:1]1[CH2:2]N=C=[N:3][O:4]1>>C(N=[CH2:2])#[N:3].O=[C:1]=[O:4]
broken C1–C2, N3–O4
ΔE -3.63 eV; barrier 0.36 eV